[R]C=CC=C with ozone ([3+2] cycloaddition): calculated barriers for 8 substituents R (gas phase, electronic energies; relative to separate molecules; lowest routes found)

R = 2-oxopropyl: C=C/C=C/CC(C)=O.O=[O+][O-] → CC(=O)C/C=C/C1COOO1

barrier, reaction energy (kJ/mol)
R = 4-aminophenyl, 11 ± 4, -218 ± 4
R = chloromethyl, 15 ± 3, -217 ± 3
R = H, 16 ± 1, -218 ± 2
R = 2-oxopropyl, 16 ± 2, -220 ± 2
R = carboxymethyl, 16 ± 2, -219 ± 2
R = acetyl, 19 ± 2, -210 ± 2
R = isopropyl, 14 ± 2, -221 ± 2
R = methylthio, 18 ± 3, -211 ± 3